Computed barriers for different R in [R]NC(N)=S ([1,3] hydrogen shift) (electronic energies, gas phase; closed-shell steps only; lowest routes found)

R = bromo: NC(=S)NBr → N=C([S-])[NH2+]Br

| R | barrier (eV) | reaction energy (eV) |
|---|---|---|
| 2-furyl | 2.26 ± 0.03 | 1.55 ± 0.03 |
| amino | 2.09 ± 0.02 | 1.19 ± 0.02 |
| methylthio | 2.35 ± 0.02 | 1.57 ± 0.02 |
| hydroxymethyl | 2.08 ± 0.02 | 1.17 ± 0.02 |
| propargyl | 2.05 ± 0.02 | 1.16 ± 0.02 |
| 2-oxopropyl | 2.11 ± 0.02 | 1.21 ± 0.03 |
| phenyl | 2.16 ± 0.03 | 1.32 ± 0.03 |
| 4-pyridyl | 2.19 ± 0.03 | 1.40 ± 0.03 |
| 4-aminophenyl | 2.16 ± 0.03 | 1.29 ± 0.03 |
| 4-fluorophenyl | 2.16 ± 0.03 | 1.32 ± 0.03 |
| vinyl | 2.23 ± 0.02 | 1.43 ± 0.02 |
| ethyl | 2.03 ± 0.02 | 1.11 ± 0.02 |
| difluoromethyl | 2.28 ± 0.02 | 1.46 ± 0.02 |
| chloro | 2.19 ± 0.02 | 1.56 ± 0.02 |
| dimethylphosphino | 2.28 ± 0.02 | 1.48 ± 0.02 |
| methylsulfonyl | 2.46 ± 0.02 | 1.79 ± 0.02 |
| aminomethyl | 2.13 ± 0.02 | 1.18 ± 0.02 |
| cyclobutyl | 2.03 ± 0.02 | 1.11 ± 0.02 |
| trimethylsilyl | 2.19 ± 0.02 | 1.26 ± 0.02 |
| hydroxy | 2.04 ± 0.02 | 0.91 ± 0.02 |
| mercapto | 2.24 ± 0.02 | 1.41 ± 0.02 |
| tert-butyl | 1.91 ± 0.02 | 1.01 ± 0.02 |
| 4-chlorophenyl | 2.16 ± 0.03 | 1.34 ± 0.03 |
| fluoro | 2.27 ± 0.02 | 1.48 ± 0.02 |
| cyclopropyl | 2.12 ± 0.02 | 1.28 ± 0.02 |
| benzyl | 2.07 ± 0.03 | 1.12 ± 0.03 |
| methoxymethyl | 2.15 ± 0.02 | 1.23 ± 0.02 |
| fluoromethyl | 2.27 ± 0.02 | 1.37 ± 0.02 |
| acetamido | 2.07 ± 0.02 | 1.04 ± 0.02 |
| chloromethyl | 2.07 ± 0.02 | 1.21 ± 0.02 |
| methylsulfinyl | 2.35 ± 0.02 | 1.50 ± 0.02 |
| dimethylamino | 2.28 ± 0.02 | 1.37 ± 0.02 |
| oxiranyl | 2.17 ± 0.02 | 1.32 ± 0.02 |
| trifluoromethoxy | 2.38 ± 0.03 | 1.79 ± 0.03 |
| 4-cyanophenyl | 2.17 ± 0.04 | 1.38 ± 0.04 |
| acetoxy | 2.18 ± 0.02 | 1.24 ± 0.02 |
| 2-hydroxyethyl | 2.05 ± 0.02 | 0.96 ± 0.02 |
| allyl | 2.05 ± 0.02 | 1.15 ± 0.02 |
| methyl | 2.02 ± 0.02 | 1.13 ± 0.02 |
| isopropenyl | 2.13 ± 0.02 | 1.33 ± 0.02 |
| 2-thienyl | 2.26 ± 0.03 | 1.48 ± 0.03 |
| 4-methoxyphenyl | 2.16 ± 0.04 | 1.30 ± 0.04 |
| carboxymethyl | 2.10 ± 0.02 | 1.24 ± 0.02 |
| isopropyl | 2.08 ± 0.02 | 1.18 ± 0.02 |
| 4-(trifluoromethyl)phenyl | 2.16 ± 0.04 | 1.36 ± 0.04 |
| 4-methylphenyl | 2.16 ± 0.03 | 1.31 ± 0.03 |
| bromo | 2.19 ± 0.02 | 1.36 ± 0.02 |